Computed reactions and barriers (electronic energies, gas phase; relative to separate molecules; products apart, ions in contact; closed-shell steps only; from a machine-learned potential)

reactant: CC1=NC(C)C[P:1]1[C:2](=O)[Cl:3]
product: CC1=NC(C)C[P:1]1[Cl:3].[O+]#[C-:2]
bonds: broken P1–C2, C2–Cl3; formed P1–Cl3
reaction energy: -6.8 ± 0.7 kcal/mol
barrier: 35.1 ± 0.7 kcal/mol

reactant: CC1=NC(C)[CH2:1][P:2]1[C:3](=O)[Cl:4]
product: CC1=NC(C)[CH2:1][C:3](=O)[P:2]1[Cl:4]
bonds: broken C1–P2, C3–Cl4; formed C1–C3, P2–Cl4
reaction energy: -4.7 ± 0.7 kcal/mol
barrier: 42.4 ± 0.7 kcal/mol

reactant: CC1=N[CH:1](C)C[P:2]1[C:3](=O)Cl
product: CC1=[P:2]C[C:1](C)=N1.O=[CH:3]Cl
bonds: broken C1–H4, P2–C3; formed C3–H4
reaction energy: 22.1 ± 0.7 kcal/mol
barrier: 47.4 ± 0.7 kcal/mol

reactant: C[C:1]1=N[CH:2](C)CP1[C:3](Cl)=[O:4]
product: C[C@:1]12N=[C:2](C)CP1[C@@:3]2(Cl)[OH:4]
bonds: broken C2–H5; formed C1–C3, O4–H5
reaction energy: 17.8 ± 0.7 kcal/mol
barrier: 56.8 ± 0.7 kcal/mol

reactant: CC1CP(C(=O)Cl)C([CH3:1])=[N:2]1
product: CC1CP(C(=O)Cl)C(=[CH2:1])[NH:2]1
bonds: broken C1–H3; formed N2–H3
reaction energy: 7.7 ± 0.7 kcal/mol
barrier: 71.8 ± 0.7 kcal/mol

reactant: CC1C[P:3](C(=O)Cl)[C:2]([CH3:1])=N1
product: CC(C[PH:3]C(=O)Cl)N=[C:2]=[CH2:1]
bonds: broken C1–H4, C2–P3; formed P3–H4
reaction energy: 34.7 ± 0.7 kcal/mol
barrier: 74.3 ± 0.7 kcal/mol

reactant: O[C@:1]1(Br)[CH2:2][C@@H]2N[B:3]21
product: [OH+]=[C:1](Br)[B-:3]12NC1[CH2:2]2
bonds: broken C1–C2; formed C2–B3
reaction energy: -11.5 ± 0.6 kcal/mol
barrier: 12.4 ± 0.5 kcal/mol

reactant: Br[C@@:2]1([OH:1])C[C@@H]2N[B:3]21
product: Br[C:2](CC1N[BH:3]1)=[O:1]
bonds: broken O1–H4, C2–B3; formed B3–H4
reaction energy: -44.4 ± 0.5 kcal/mol
barrier: 68.9 ± 0.5 kcal/mol

reactant: C[C:1]#C[N:2]1[C@@H]2[C@H](Br)[C@@:3]21[NH2:4]
product: C[CH:1]=C=[N:2][C@@H]1[C@H](Br)[C:3]1=[NH:4]
bonds: broken N2–C3, N4–H5; formed C1–H5
reaction energy: -29.1 ± 0.7 kcal/mol
barrier: 20.0 ± 0.7 kcal/mol

reactant: C[C@@](O)(Br)[C@@:1](C)([OH:2])[Br:3]
product: CC(O)(Br)[C:1](C)=[O:2].[BrH:3]
bonds: broken C1–Br3, O2–H4; formed Br3–H4
reaction energy: 8.1 ± 0.6 kcal/mol
barrier: 27.4 ± 0.6 kcal/mol

reactant: C[C@](O)(Br)[C@:1](Br)([CH3:2])[OH:3]
product: CC(O)(Br)[C:1](Br)=[CH2:2].[OH2:3]
bonds: broken C1–O3, C2–H4; formed O3–H4
reaction energy: 22.7 ± 0.6 kcal/mol
barrier: 76.7 ± 0.6 kcal/mol

reactant: NC1(F)[O:2][O:3]1.OC1OC[CH2:1]O1
product: N[C@@](F)([OH:2])[O:3][C@H:1]1CO[C@H](O)O1
bonds: broken C1–H4, O2–O3; formed C1–O3, H4–O2
reaction energy: -87.8 ± 0.8 kcal/mol
barrier: 27.7 ± 2.3 kcal/mol

reactant: C=N[B:1]1[CH2:2]N=C[CH2:3][C:4]1=O
product: C=N[BH-:1](/[CH:2]=N\C=[CH2:3])[C:4]#[O+]
bonds: broken C2–H5, C3–C4; formed B1–H5
reaction energy: 30.7 ± 0.6 kcal/mol
barrier: 45.2 ± 0.7 kcal/mol

reactant: C=NB1CN=C[CH2:1]C1=[O:2]
product: C=NB1CN=C[CH:1]=C1[OH:2]
bonds: broken C1–H3; formed O2–H3
reaction energy: -3.3 ± 0.6 kcal/mol
barrier: 62.2 ± 0.7 kcal/mol

reactant: O=C1CC=N[CH2:2]B1N=[CH2:1]
product: O=C1CC=[N+]=[CH:2]/[B-]1=N\[CH3:1]
bonds: broken C2–H3; formed C1–H3
reaction energy: 47.6 ± 2.1 kcal/mol
barrier: 63.9 ± 0.6 kcal/mol

reactant: C1=C2P1SS[N:3]2[F:2].CCSC#C[OH:1]
product: C1=P2=C1[N:3]=[S+]S2.CCSC#C[O-:1].[FH:2]
bonds: broken O1–H4, F2–N3; formed H4–F2
reaction energy: -45.0 ± 2.2 kcal/mol
barrier: -5.6 ± 0.9 kcal/mol

reactant: C/[C:1](Cl)=C/[O:2][CH2:3][OH:4]
product: C[CH:1](Cl)C=[O:2].[CH2:3]=[O:4]
bonds: broken O2–C3, O4–H5; formed C1–H5
reaction energy: 6.4 ± 0.5 kcal/mol
barrier: 37.7 ± 0.5 kcal/mol

reactant: C/[C:1](Cl)=[CH:2]/OCO
product: C[CH:1](Cl)[C:2]OCO
bonds: broken C2–H3; formed C1–H3
reaction energy: 39.9 ± 0.5 kcal/mol
barrier: 61.1 ± 0.5 kcal/mol

reactant: C/[C:1](Cl)=C/[O:2][CH2:3]O
product: C[C:1](Cl)(C=[O:2])[CH2:3]O
bonds: broken O2–C3; formed C1–C3
reaction energy: -16.8 ± 0.5 kcal/mol
barrier: 62.4 ± 0.5 kcal/mol

reactant: C/C(Cl)=C/O[CH2:1][OH:2]
product: C/C(Cl)=C/O[CH:1]=[O:2].[H:3][H:4]
bonds: broken C1–H3, O2–H4; formed H3–H4
reaction energy: 10.2 ± 0.5 kcal/mol
barrier: 87.9 ± 0.5 kcal/mol

reactant: C[C@:1]12C[C@@:2]1(F)C=CN2
product: C[C:1]1=[NH+][CH-]C=[C:2](F)C1
bonds: broken C1–C2
reaction energy: 9.1 ± 0.6 kcal/mol
barrier: 12.8 ± 0.6 kcal/mol

reactant: C[C@@:1]12NC=[CH:3][C@]1(F)[CH2:2]2
product: C[C:1]1=[NH+][CH-][C@H:3]2[C@]1(F)[CH2:2]2
bonds: broken C1–C2; formed C2–C3
reaction energy: 26.4 ± 0.6 kcal/mol
barrier: 38.0 ± 0.6 kcal/mol

reactant: C[C@:1]12[CH2:2][C@@:3]1(F)C=C[NH:4]2
product: C[C:1](=[CH2:2])/[C:3](F)=C\C=[NH:4]
bonds: broken C1–N4, C2–C3
reaction energy: -0.7 ± 0.6 kcal/mol
barrier: 53.9 ± 0.6 kcal/mol

reactant: C[C:2]#CN=C=C(N=[CH2:1])C(=O)F
product: C[C:2]1=[C-][N+]#CC(C(=O)F)=N[CH2:1]1
bonds: formed C1–C2
reaction energy: 29.4 ± 0.8 kcal/mol
barrier: 57.2 ± 2.1 kcal/mol

reactant: C[C:4]#CN=[C:3]=C(C(=O)F)[N:2]=[CH2:1]
product: C[C:4]1=C=N[C:3]2=C(C(=O)F)[N:2]2[CH2:1]1
bonds: formed C1–C4, N2–C3
reaction energy: 54.7 ± 0.8 kcal/mol
barrier: 58.4 ± 0.8 kcal/mol

reactant: CC#CN=[C:2]=C(N=[CH2:1])[C:3](F)=[O:4]
product: CC#C/N=[C:2]1/C2=N[CH2:1][O:4][C:3]21F
bonds: formed C1–O4, C2–C3
reaction energy: 71.4 ± 0.8 kcal/mol
barrier: 72.7 ± 0.8 kcal/mol

reactant: C=NC(=C=[N:1][C:2]#CC)C(F)=[O:3]
product: C=N/C(C#[N:1])=C(\F)[O:3][C:2]#CC
bonds: broken N1–C2; formed C2–O3
reaction energy: 12.3 ± 0.8 kcal/mol
barrier: 77.6 ± 2.1 kcal/mol

reactant: C=NC(=[C:1]=NC#[C:2]C)[C:3](F)=[O:4]
product: C=NC1=[C:1]2N=C=[C:2](C)[O:4][C:3]12F
bonds: formed C1–C3, C2–O4
reaction energy: 65.6 ± 1.1 kcal/mol
barrier: 85.8 ± 1.1 kcal/mol

reactant: NNC(=O)/[C:4](S)=C/[CH2:3][CH2:2][CH3:1]
product: NNC(=O)[CH:4](S)C=[CH2:3].[CH2:1]=[CH2:2]
bonds: broken C1–H5, C2–C3; formed C4–H5
reaction energy: 32.0 ± 0.7 kcal/mol
barrier: 65.8 ± 0.7 kcal/mol

reactant: C[CH2:1][CH2:2]/C=C(/C(=O)NN)[SH:3]
product: C[CH3:1].NNC(=O)C(C=[CH2:2])=[S:3]
bonds: broken C1–C2, S3–H4; formed C1–H4
reaction energy: 21.7 ± 0.7 kcal/mol
barrier: 67.5 ± 0.7 kcal/mol

reactant: C1N=C1C[CH:2]=[CH2:1].ClCCC[NH2:3]
product: ClCCC[NH:3][CH2:1][CH2:2]CC1=NC1
bonds: broken N3–H4; formed C1–N3, C2–H4
reaction energy: -18.9 ± 0.8 kcal/mol
barrier: 51.1 ± 0.8 kcal/mol